Isomers, calculated energies in kJ/mol (gas phase, electronic energies; best shapes found; ±2 kJ/mol)

ClC1=C2CC=C2O[C]1 < C=C1C=C1OC#CCl < Cl/C=C1\O[C@]12C1=C[C@@H]12 < ClC#COC1=C2CC21
0, 96, 109, 173

COC(F)/C(C)=C/O < CO/C=C(\C)C(O)F < COC(O)/C(C)=C/F < COC[C@]1(C)O[C@H]1F
0, 5, 18, 70

CC1CCCC(=O)S1 < C=CC(C)SC(C)=O < C=C1OCCC(C)S1 < C=C1OCCCCS1 < C=CCCOC(C)=S < C=CC(C)SC(=C)O < C=C(S)OC/C=C/C < C#CSC(C)CCO < C#COCCC(C)S
0, 73, 110, 120, 126, 156, 191, 233, 285

C=C=CC(=N)Br < CC#CC(=N)Br < C=CC(Br)=C=N < C=C(Br)C#CN < C=C=C=C(N)Br
0, 7, 11, 53, 68

CP1NN=CC1CO < C=CP(C)NNC=O < CP1NN[C@H]2OC[C@H]21
0, 24, 58

C=C(C)/N=C(/CN)SC < CSC1(N=C(C)C)CN1 < C=C(C)NC1(SC)CN1 < [CH2-]/[NH+]=C(/N=C(C)C)SC
0, 51, 69, 105